Retro-[2+2] cycloaddition: 6 computed examples (gas phase, no zero-point energy; closed-shell steps only; from a machine-learned potential)

barrier in kcal/mol
CC(Cl)(Br)N1COO1 | C=O.CC(Cl)(Br)N=O | 23.7 ± 2.1
N[C@@H]1C[C@@H](CO)O1 | C=CN.O=CCO | 36.8 ± 0.5
CN1OCC1O | C/N=C/O.C=O | 38.8 ± 2.0
CC1N=C(N)N1 | CC=N.N#CN | 56.1 ± 2.0
OCC1(S)CCO1 | C=C.O=C(S)CO | 60.3 ± 0.5
CSCP(O)C1=NCC1C | C=CC.CSCP(O)C#N | 65.9 ± 2.1